Loss of hydrogen sulfide, calculated (gas phase, no zero-point energy; products apart; closed-shell steps only; machine-learned potential)

(barrier, reaction energy; kJ/mol)
C/C=C(\C)[C@@](O)(S)[C@H]1C=N1>>C/C=C(\C)C(=O)C1C=N1.S  171 ± 3  20 ± 3
C/C=C(\C)[C@@](O)(S)[C@H]1C=N1>>C=C/C(C)=C(/O)C1C=N1.S  226 ± 3  61 ± 3
C/C(=C(\C#N)SS)C(C)NN>>C=C(C(=S)C#N)C(C)NN.S  244 ± 3  116 ± 3
CC[C@@H](C)[C@](S)([SiH2]C)[C@@H](C)O>>CCC(C)/C([SiH2]C)=C(\C)O.S  253 ± 3  46 ± 3
C/C(C=O)=C(/CO)CS>>C=C(CO)C(C)=C=O.S  301 ± 9  78 ± 3
CC[C@@H](S)[C@H](F)C(C)C>>C/C=C\C(F)C(C)C.S  321 ± 9  90 ± 3